[1,3] shift of a group, calculated (gas phase, no zero-point energy; closed-shell steps only; from a machine-learned potential)

(reaction energy, barrier; kcal/mol)
CC1CN=C=C1N → C[C@H]1C[C@@]1(N)C#N: -51 ± 1, 24 ± 2
CCC/N=C/ON=C=S → CCC/N=C/OSC#N: -28 ± 1, 32 ± 2
C=N/N=C(\C)[C@H]1C[C@@H]1NC → C=NN1C(C)=CCC1NC: -16 ± 1, 33 ± 1
O=C(F)OC1=CON1Cl → O=C(F)OC1=NOC1Cl: -37 ± 1, 35 ± 2
CC1(S)C=C(CF)OC1 → CC1=CC(S)(CF)OC1: -1 ± 1, 41 ± 1
CC(=O)C(O)N=O → CC(=O)O/N=C/O: -26 ± 1, 42 ± 1
N#C/C=N\C1CO1 → N#CC1N=CCO1: -24 ± 1, 42 ± 1
CP(C)(=O)CC=O → C=P(C)(C)OC=O: 29 ± 1, 48 ± 1
COC(=S)OCO → CSC(=O)OCO: -16 ± 1, 57 ± 1
C=C=C([SiH2]C)C1(C)CCC1 → C=C1CCCC(C)=C1[SiH2]C: -37 ± 1, 73 ± 1
C=C(C=O)OC(C)F → CC(F)CC(=O)C=O: -9 ± 1, 81 ± 2